Easiest reactions found, calculated (electronic energies, gas phase; reactants and products apart; from a machine-learned potential, ±1.8 kJ/mol)

# CC#CCN.O

| product | reaction energy (kJ/mol) | barrier (kJ/mol) |
|---|---|---|
| C/C=C(/O)CN | -118 | 228 |
| C/C(O)=C\CN | -109 | 241 |
| CC(O)/C=C\N | -120 | 329 |
| CC#CCO.N | 18 | 347 |